Computed reactant, transition state and product (gas phase, no zero-point energy; ±0.6 kcal/mol)

BC1=NOCCC1=C=O → O=C1BC2=NOCCC12

15
reactant, positions in Å
B -2.491 0.347 0.136
C -0.951 0.423 0.187
N -0.504 1.411 0.916
O 0.867 1.550 1.065
C 1.658 0.377 0.870
C 1.411 -0.235 -0.493
C -0.074 -0.489 -0.542
C -0.580 -1.498 -1.230
O -0.989 -2.391 -1.845
H -3.011 -0.536 -0.471
H -3.131 1.167 0.701
H 2.681 0.723 0.988
H 1.422 -0.343 1.657
H 1.987 -1.152 -0.609
H 1.716 0.467 -1.269

15
transition state, 65.1 kcal/mol above the reactant
B -2.227 0.213 -0.394
C -0.946 0.594 0.414
N -0.489 1.552 1.136
O 0.917 1.546 1.288
C 1.590 0.311 1.047
C 1.301 -0.265 -0.341
C -0.167 -0.363 -0.378
C -1.273 -0.874 -1.231
O -1.330 -1.566 -2.235
H -1.402 -1.307 -0.011
H -3.313 0.636 -0.583
H 2.640 0.552 1.178
H 1.289 -0.414 1.809
H 1.793 -1.222 -0.513
H 1.627 0.426 -1.125

15
product, 11.9 kcal/mol relative to the reactant
B -2.270 0.367 -0.532
C -1.051 0.498 0.410
N -0.545 1.549 0.964
O 0.785 1.504 1.290
C 1.545 0.306 1.005
C 1.156 -0.352 -0.307
C -0.303 -0.710 -0.135
C -1.328 -0.728 -1.307
O -1.248 -1.260 -2.385
H -0.434 -1.602 0.483
H -3.348 0.836 -0.642
H 2.572 0.664 1.009
H 1.404 -0.390 1.834
H 1.791 -1.217 -0.494
H 1.283 0.352 -1.131

Changing bonds at start, saddle and product (Å; atoms numbered as listed): B1–H10 1.19, 1.77, 2.88; B1–C8 2.99, 1.67, 1.64; C7–H10 2.94, 1.60, 1.09